Easiest reactions found, calculated (gas phase, electronic energies; products apart; from a machine-learned potential)

# C=CN(C)C1CNC=C1C
→ C/N=C/CC1NCC=C1C: barrier 39.8 ± 0.8 kcal/mol   ΔE -5.2 ± 0.7 kcal/mol  ([3,3] sigmatropic shift)
# C#CCOC1CCSSC1
→ C=C=C.O=C1CCSSC1: barrier 50.1 ± 0.7 kcal/mol   ΔE -0.7 ± 0.7 kcal/mol
→ C#CCOC(CS)CC=S: barrier 68.9 ± 2.1 kcal/mol   ΔE 23.7 ± 0.7 kcal/mol
→ C=C1CO[C@@H]2CSSC[C@@H]12: barrier 76.9 ± 2.1 kcal/mol   ΔE -33.0 ± 0.7 kcal/mol
→ C#CCOC(C=C)CSS: barrier 79.7 ± 0.7 kcal/mol   ΔE 22.8 ± 0.7 kcal/mol
→ C#CC=O.C1CCSSC1: barrier 90.1 ± 2.1 kcal/mol   ΔE 8.4 ± 0.7 kcal/mol
# CC[C@@H](O)[C@@H]1C=C1C
→ CC1=CC1.CCC=O: barrier 43.3 ± 0.3 kcal/mol   ΔE 16.0 ± 0.3 kcal/mol
→ CC1C=C1.CCC=O: barrier 49.1 ± 0.3 kcal/mol   ΔE 19.4 ± 0.3 kcal/mol
→ C[C@@H]1[C@@H](O)[C@H]2[C@H](C)[C@@H]12: barrier 58.2 ± 2.0 kcal/mol   ΔE -18.3 ± 0.3 kcal/mol
→ CC/C=C1C=C/1C.O: barrier 82.3 ± 0.3 kcal/mol   ΔE 16.4 ± 0.3 kcal/mol  (loss of water)